Easiest reactions found, calculated (gas phase, electronic energies; products apart; ±3 kJ/mol)

Start: COC(=O)C#CN(C)C
- C=O.CN(C)C=C=C=O: reaction energy 66 kJ/mol, Ea = 219 kJ/mol
- COC1=C(N(C)C)C1=O: reaction energy 73 kJ/mol, Ea = 242 kJ/mol